Easiest reactions found, calculated (electronic energies, gas phase; products apart; closed-shell steps only)

Start: C[C@H]1OCC[Si@H]1O
1. C=C[SiH](O)CCO; activation energy 65 ± 1 kcal/mol   ΔE 4 ± 1 kcal/mol

Start: COCCC(C)(O)C(C)C
1. COC/C=C(\C)C(C)C.O; activation energy 69 ± 1 kcal/mol   ΔE 14 ± 1 kcal/mol  (loss of water)
2. C.COCCC(=O)C(C)C; activation energy 84 ± 1 kcal/mol   ΔE 5 ± 1 kcal/mol  (loss of methane)
3. CCC.COCCC(C)=O; activation energy 85 ± 1 kcal/mol   ΔE 8 ± 1 kcal/mol
4. CC(=O)C(C)C.CCOC; activation energy 87 ± 1 kcal/mol   ΔE 7 ± 1 kcal/mol
5. C=O.CCC(C)(O)C(C)C; activation energy 89 ± 1 kcal/mol   ΔE 8 ± 1 kcal/mol  (loss of formaldehyde)
6. CC(C)=C(C)O.CCOC; activation energy 110 ± 1 kcal/mol   ΔE 18 ± 1 kcal/mol

Start: CCC1(Br)ON1C
1. CCC(=O)N(C)Br; activation energy 27 ± 2 kcal/mol   ΔE -39 ± 1 kcal/mol
2. Br.C/C=C1/ON1C; activation energy 42 ± 1 kcal/mol   ΔE 29 ± 1 kcal/mol  (loss of hydrogen bromide)
3. C=NC(O)(Br)CC; activation energy 44 ± 2 kcal/mol   ΔE -43 ± 1 kcal/mol

Start: O=C1[C@H]2C[C@]1(Cl)S2
1. O=C=C(Cl)CC=S; activation energy 25 ± 2 kcal/mol   ΔE -6 ± 1 kcal/mol
2. O=C=CCC(=S)Cl; activation energy 33 ± 2 kcal/mol   ΔE -18 ± 1 kcal/mol

Start: C/C(F)=C/C(F)C(N)(N)O
1. C/C(F)=C/C(F)C(N)=O.N; activation energy 41 ± 1 kcal/mol   ΔE -2 ± 1 kcal/mol  (loss of ammonia)
2. CC(F)/C=C/F.NC(N)=O; activation energy 53 ± 1 kcal/mol   ΔE -3 ± 1 kcal/mol
3. CC(F)/C=C\F.NC(N)=O; activation energy 58 ± 1 kcal/mol   ΔE 1 ± 1 kcal/mol
4. CC(F)/C=C/F.N=C(N)O; activation energy 62 ± 1 kcal/mol   ΔE 12 ± 1 kcal/mol

Start: C=C(C)C(=O)OC=S
1. CC(=C=O)CSC=O; activation energy 31 ± 1 kcal/mol   ΔE 5 ± 1 kcal/mol  ([3,3] sigmatropic shift)
2. C=C1CC(S)OC1=O; activation energy 41 ± 1 kcal/mol   ΔE -10 ± 1 kcal/mol
3. CC(C)=C=O.O=C=S; activation energy 50 ± 1 kcal/mol   ΔE -6 ± 1 kcal/mol
4. C=C1CSCOC1=O; activation energy 51 ± 1 kcal/mol   ΔE -4 ± 1 kcal/mol
5. CC1=CC(S)OC1=O; activation energy 69 ± 1 kcal/mol   ΔE -17 ± 1 kcal/mol

Start: CC(C)=C(ON)C1=[PH]=C1O
1. CC(C)/C(ON)=C1/PC1=O; activation energy 33 ± 1 kcal/mol   ΔE -8 ± 1 kcal/mol  ([1,6] hydrogen shift)
2. CC(C)=C(ON)C(P)=C=O; activation energy 57 ± 1 kcal/mol   ΔE -19 ± 1 kcal/mol
3. CC(C)/C(ON)=C1P=C/1O; activation energy 60 ± 1 kcal/mol   ΔE 1 ± 1 kcal/mol  ([1,4] hydrogen shift)

Start: C[SiH2][C@H]1CC(Cl)(Cl)N(O)[C@@H]1N
1. C[SiH2]C1CC(Cl)(Cl)N=C1N.O; activation energy 63 ± 1 kcal/mol   ΔE -37 ± 1 kcal/mol  (loss of water)
2. C[SiH2]C(C=N)CC(Cl)(Cl)NO; activation energy 69 ± 1 kcal/mol   ΔE 15 ± 1 kcal/mol